Calculated reaction energies (gas phase, electronic energies; reactants and products apart; from a machine-learned potential)

reaction, reaction energy (kJ/mol)
N[C@@H](CF)O[C@@H](O)S>>NC(CF)OC=S.O  32 ± 2
N[C@@H](CF)O[C@@H](O)S>>NC(O)CF.OC=S  25 ± 2
C=CC/C(O)=[O+]/C>>C/[O+]=C1/CC(C)O1  16 ± 1
C=CC/C(O)=[O+]/C>>C/[O+]=C1/CCCO1  -57 ± 1
C=CC/C(O)=[O+]/C>>C/C=C/C(O)=[O+]/C  -20 ± 1
C=CC/C(O)=[O+]/C>>C=CCO/C=[O+]\C  73 ± 1
C=CC/C(O)=[O+]/C>>C=C[OH+]C(=C)OC  229 ± 1
CNS.N=C=C(S)C=O>>CN(S)C(=N)/C(S)=C\O  -129 ± 3
CNS.N=C=C(S)C=O>>CN(S)C(O)C(S)=C=N  -48 ± 3
FC1=N[C@@H]2C[C@H]12>>FC1=CCC=N1  -166 ± 2
FC1=N[C@@H]2C[C@H]12>>F[C@]12C[C@H]1C=N2  46 ± 2
FC1=N[C@@H]2C[C@H]12>>C=C[CH-][N+]#CF  43 ± 2
FC1=N[C@@H]2C[C@H]12>>Fc1ccc[nH]1  -212 ± 2
FC1=N[C@@H]2C[C@H]12>>C=C1C=C(F)N1  -27 ± 2
FC1=N[C@@H]2C[C@H]12>>C=C1C=NC1F  -48 ± 2
C=CB(C)OC(C)(O)OC>>C=CB(C)OC(C)=O.CO  18 ± 3
C=CB(C)OC(C)(O)OC>>C=CB(C)O.COC(C)=O  -30 ± 3
C=CB(C)OC(C)(O)OC>>CO[C@@]1(C)OB(C)[C@H](C)O1  -52 ± 3
C=CB(C)OC(C)(O)OC>>C.C=CB(C)OC(=O)OC  -20 ± 3
[NH2+]=C=C1C/C1=C\[S-]>>C=C(C#CN)C=S  -168 ± 2
[NH2+]=C=C1C/C1=C\[S-]>>C=C([C]N)C1=CS1  11 ± 2
[NH2+]=C=C1C/C1=C\[S-]>>N[C]C1=CC/1=C\S  39 ± 2
[NH2+]=C=C1C/C1=C\[S-]>>N=C=C1CC1C=S  -136 ± 2